Calculated barriers (gas phase, electronic energies; relative to separate molecules; ±3 kJ/mol)

**COP(=O)(OC)OCCO.O=COO**

| product | barrier (kJ/mol) | kind |
|---|---|---|
| COP(O)(OC)(OCCO)OOC=O | 108 | addition |


**COP(=O)(OC)OC.O=COO**

| product | barrier (kJ/mol) | kind |
|---|---|---|
| COP(OC)(OC)(OO)OC=O | 148 |  |


**C=P.COP(=O)(OC)OCc1ccc(Cl)cc1**

| product | barrier (kJ/mol) | kind |
|---|---|---|
| C=PP(O)(OC)(OC)OCc1ccc(Cl)cc1 | 213 | addition |


**C=P.COP(=O)(OC)OC**

| product | barrier (kJ/mol) | kind |
|---|---|---|
| C=PO[PH](OC)(OC)OC | 185 | addition |
| COPCP(=O)(OC)OC | 201 |  |
| C=PP(O)(OC)(OC)OC | 219 | addition |
| CCPOP(=O)(OC)OC | 244 |  |
| COP(O)(C=P)(OC)OC | 263 | addition |